Lowest calculated barriers found (gas phase, no zero-point energy; products apart; ±0.03 eV)

Reactant: C=NC#CC([SiH3])([SiH3])OC
Product: C=NC=C=C([SiH3])[SiH3].C=O
Barrier: 1.48 eV
Reaction energy: -0.26 eV

Reactant: C=NC#CC([SiH3])([SiH3])OC
Product: C=N[C]C#C[SiH3].CO[SiH3]
Barrier: 1.61 eV
Reaction energy: 0.07 eV

Reactant: C=NC#CC([SiH3])([SiH3])OC
Product: CN=C=C1[SiH2]C1([SiH3])OC
Barrier: 1.95 eV
Reaction energy: -0.20 eV

Reactant: C=NC#CC([SiH3])([SiH3])OC
Product: C=N[C][C@H]1[SiH2][C@@]1([SiH3])OC
Barrier: 2.44 eV
Reaction energy: 0.71 eV

Reactant: C=NC#CC([SiH3])([SiH3])OC
Product: COCN=C=C=C([SiH3])[SiH3]
Barrier: 3.10 eV
Reaction energy: -0.37 eV